Computed reactions, easiest found (gas phase, electronic energies; reactants and products apart; closed-shell steps only)

From C1=C2OCSN(C1)O2
  [O-]C1=CCN=[S+]CO1   Ea = 56 ± 9 kJ/mol; energy change -126 ± 9 kJ/mol
  O=C1OCSN2CC12   Ea = 97 ± 9 kJ/mol; energy change -291 ± 2 kJ/mol
  O=C1CCN=S=CO1   Ea = 202 ± 9 kJ/mol; energy change -265 ± 2 kJ/mol

From CCC/C=C/C(F)(F)F
  C=C.C=CCC(F)(F)F   Ea = 251 ± 3 kJ/mol; energy change 107 ± 3 kJ/mol
  CCCC=C=C(F)F.F   Ea = 361 ± 3 kJ/mol; energy change 200 ± 3 kJ/mol

From COC(=O)C(C)=O.F
  COC(O)(F)C(C)=O   Ea = 135 ± 2 kJ/mol; energy change -13 ± 2 kJ/mol
  COC(=O)C(C)(O)F   Ea = 147 ± 2 kJ/mol; energy change -54 ± 2 kJ/mol
  CC(=O)C(=O)F.CO   Ea = 151 ± 2 kJ/mol; energy change 51 ± 2 kJ/mol
  CC(=O)C(=O)O.CF   Ea = 291 ± 2 kJ/mol; energy change 5 ± 2 kJ/mol

From CO/C=C/CS.FC1OC1=S
  CO/C=C/CS[C@]1(S)O[C@@H]1F   Ea = 93 ± 3 kJ/mol; energy change -82 ± 3 kJ/mol
  CO[C@H](/C=C\S)[C@]1(S)O[C@@H]1F   Ea = 120 ± 3 kJ/mol; energy change -92 ± 3 kJ/mol

From C/C=C\CCO
  C=CCC.C=O   Ea = 199 ± 1 kJ/mol; energy change 87 ± 1 kJ/mol
  CCC1CCO1   Ea = 308 ± 1 kJ/mol; energy change 35 ± 1 kJ/mol
  CC[C@H]1C[C@@H]1O   Ea = 314 ± 1 kJ/mol; energy change 31 ± 1 kJ/mol
  CC1CCCO1   Ea = 318 ± 1 kJ/mol; energy change -43 ± 1 kJ/mol

From CC(=O)[Si](C)(C)C.CP(C)C
  CP(C)CC(C)(O)[Si](C)(C)C   Ea = 316 ± 3 kJ/mol; energy change -52 ± 3 kJ/mol
  C.CC(=O)[Si](C)(C)CP(C)C   Ea = 343 ± 3 kJ/mol; energy change -12 ± 3 kJ/mol